Loss of propene: 6 computed examples (gas phase, electronic energies; products apart, ions in contact; closed-shell steps only; from a machine-learned potential, ±0.6 kcal/mol)

reaction energy, barrier in kcal/mol
C=CC/C(C)=C/NS → C=CC.CC#CNS: 41.3, 75.7
C=C(NC(C)C)/C(=C/S)N=N → C=CC.CC(=N)/C(=C/S)N=N: 17.0, 61.0
CC([O-])Cc1ccccc1 → C=CC.[O-]c1ccccc1: -3.7, 48.2
C=CCNCCCC → C=CC.CCCC=N: 10.1, 52.8
CC(C)N(C)/C=C(\Cl)[SiH](C)O → C/N=C\[C@@H](Cl)[Si@H](C)O.C=CC: 21.4, 62.5
C=CCN(C)CO → C/N=C/O.C=CC: 1.2, 48.5